Calculated reactions (electronic energies, gas phase; relative to separate molecules; ±0.6 kcal/mol)

OC[c:1]1cc[cH:2]o1.[SiH4:3]>>OC[C:1]1([SiH3:3])C=C[CH2:2]O1
broken Si3–H4; formed C1–Si3, C2–H4
barrier 37.0 kcal/mol, reaction energy -7.2 kcal/mol

OC[c:1]1cc[cH:2]o1.[SiH4:3]>>OC[C@H:1]1C=C[C@H:2]([SiH3:3])O1
broken Si3–H4; formed C1–H4, C2–Si3
barrier 37.5 kcal/mol, reaction energy -7.3 kcal/mol

OCc1c[cH:1][cH:2]o1.[SiH4:3]>>OCC1=C[CH:1]([SiH3:3])[CH2:2]O1
broken Si3–H4; formed C1–Si3, C2–H4
barrier 68.8 kcal/mol, reaction energy -11.3 kcal/mol